Computed reactions and their energies (gas phase, no zero-point energy; relative to separate molecules; machine-learned potential, ±3 kJ/mol)

C=C1OC1CC.CB(C)N
1. CC[C@H]1O[C@@]1(CC)B(C)N; reaction energy -135 kJ/mol
2. C=C(C)C(CC)OB(C)N; reaction energy -280 kJ/mol